Calculated barriers for different R in [R]C1=CC1 with pyridine ([4+2] cycloaddition) (gas phase, electronic energies; relative to separate molecules; lowest routes found; ±0.8 kcal/mol)

R = bromo: BrC1=CC1.c1ccncc1 → Br[C@]12C[C@H]1[C@@H]1C=C[C@H]2C=N1

R,barrier / kcal/mol,reaction energy / kcal/mol
trifluoromethyl,15.5,-32.8
isopropyl,21.4,-25.2
methoxy,22.6,-25.1
bromo,19.4,-29.3
vinyl,20.3,-23.0